Computed activation energies (gas phase, no zero-point energy; machine-learned potential, ±3 kJ/mol)

Reactions of C/C(=C/Br)COC#CN
1. C=C(C)C(Br)C(N)=C=O; Ea = 75 kJ/mol  ([3,3] sigmatropic shift)
2. C/C(=C/Br)CO[C]C=N; Ea = 319 kJ/mol  ([1,2] hydrogen shift)